Lowest calculated barriers found (electronic energies, gas phase; closed-shell steps only; machine-learned potential, ±0.6 kcal/mol)

Reactions of C=C[C@@]1(C)C[SiH2]C[C@@H]1C

| product | barrier (kcal/mol) | reaction energy (kcal/mol) |
|---|---|---|
| C=CC[SiH2]C/C(C)=C/C | 58.4 | +13.1 |
| C[C@@]12CCC[C@H]1C[SiH2]C2 | 106.2 | -12.6 |